Calculated relative energies of isomers, eV (electronic energies, gas phase; best shapes found; from a machine-learned potential, ±0.03 eV)

| isomer | energy |
|---|---|
| C=NO/C(C)=C/C=N/C | 0.00 |
| C=NO/C(C)=C\C=N\C | 0.00 |
| C=NOC1(C)C=CN1C | 0.90 |
| CC1=CC(CN=O)N1C | 1.05 |